Calculated reactions (gas phase, no zero-point energy; products apart; machine-learned potential, ±0.8 kcal/mol)

reactant: C/C(C#C[NH:1][C:2](N)(N)[OH:3])=C\N
product: C/C(C#C[NH2:1])=C\N.N[C:2](N)=[O:3]
bonds: broken N1–C2, O3–H4; formed N1–H4
barrier: 29.8 kcal/mol
reaction energy: -8.7 kcal/mol

reactant: C/C(=C\N)[C:1]#C[NH:2][C:3](N)(O)[NH2:4]
product: C/C(=C\N)[CH:1]=C=[NH:2].N[C:3](O)=[NH:4]
bonds: broken N2–C3, N4–H5; formed C1–H5
barrier: 33.8 kcal/mol
reaction energy: -3.4 kcal/mol

reactant: C/C(C#C[NH:1][C:2](N)(O)[NH2:3])=C\N
product: C/C(C#C/[N:1]=[C:2](\N)O)=C\N.[NH3:3]
bonds: broken N1–H4, C2–N3; formed N3–H4
barrier: 42.5 kcal/mol
reaction energy: -2.0 kcal/mol

reactant: C/C(=C\N)[C:1]#C[NH:2]C(N)(N)O
product: C/C(=C\N)[CH:1]=C=[N:2]C(N)(N)O
bonds: broken N2–H3; formed C1–H3
barrier: 71.0 kcal/mol
reaction energy: -11.2 kcal/mol

reactant: C/[C:1](C#CNC(N)(O)[NH2:2])=C\[NH2:3]
product: C[CH:1](C#CNC(N)(O)[NH2:2])C=[NH:3]
bonds: broken N2–H4, N3–H5; formed C1–H4, N2–H5
barrier: 85.3 kcal/mol
reaction energy: 4.1 kcal/mol